Computed activation energies (gas phase, no zero-point energy; machine-learned potential, ±0.6 kcal/mol)

CCc1cc(CO)n[nH]1

| product | barrier (kcal/mol) |
|---|---|
| CCc1cc(CO)[nH]n1 | 51.4 |
| CCC1C=C(CO)N=N1 | 53.5 |
| CCC1=CC2(CO2)NN1 | 58.1 |
| CCC1=[NH+][N-]C2(CO2)C1 | 75.1 |
| C=O.CCc1ccn[nH]1 | 98.2 |

N[C@@H]1C[C@H](C=O)C1=S

| product | barrier (kcal/mol) |
|---|---|
| [NH2+]=C1C[C@H](C=O)[C@@H]1[S-] | 35.0 |
| NC(C=S)CC=C=O | 58.1 |
| NC1C/C(=C/O)C1=S | 62.3 |
| NC1CC(C=O)=C1S | 65.4 |